Easiest reactions found, calculated (gas phase, no zero-point energy; reactants and products apart; closed-shell steps only; from a machine-learned potential)

{"reactant": "NCC1(CO)COC1=O", "reactions_ev": [{"product": "C=C(CN)CO.O=C=O", "barrier": 1.92, "reaction_energy": -0.59, "error": 0.03, "type": "retro-[2+2] cycloaddition"}, {"product": "O=C1NCC1(CO)CO", "barrier": 2.36, "reaction_energy": 0.01, "error": 0.03}, {"product": "C=N.OCC1=C(O)OC1", "barrier": 2.58, "reaction_energy": 2.47, "error": 0.03}, {"product": "C=O.NCC(=C=O)CO", "barrier": 2.74, "reaction_energy": 1.56, "error": 0.03, "type": "retro-[2+2] cycloaddition"}, {"product": "OC[C@]12CN[C@@]1(O)OC2", "barrier": 2.86, "reaction_energy": 1.2, "error": 0.03}, {"product": "CN.O=C1OC/C1=C\\O", "barrier": 3.61, "reaction_energy": 1.1, "error": 0.03, "type": "loss of methylamine"}, {"product": "C=O.NCC1COC1=O", "barrier": 4.11, "reaction_energy": 0.89, "error": 0.03, "type": "loss of formaldehyde"}, {"product": "C=N.O=C1OCC1CO", "barrier": 4.52, "reaction_energy": 1.05, "error": 0.03}]}


{"reactant": "C[C@H]1CC[C@@H](N)OC1", "reactions_ev": [{"product": "CC(CO)CCC=N", "barrier": 2.58, "reaction_energy": 0.51, "error": 0.02}, {"product": "CC(CO)C/C=C/N", "barrier": 3.04, "reaction_energy": 0.7, "error": 0.02}, {"product": "C=C(C)CCC(N)O", "barrier": 3.66, "reaction_energy": 0.5, "error": 0.02}, {"product": "CC1(C)CCC(N)O1", "barrier": 4.33, "reaction_energy": -0.11, "error": 0.02}, {"product": "CCC(C)COC=N", "barrier": 4.76, "reaction_energy": 0.39, "error": 0.02}]}


{"reactant": "FC1=NCSC1", "reactions_ev": [{"product": "C=NC1(F)CS1", "barrier": 2.23, "reaction_energy": 1.09, "error": 0.02, "type": "[1,3] shift of a group"}, {"product": "Fc1cscn1.[H][H]", "barrier": 2.83, "reaction_energy": 0.88, "error": 0.02, "type": "loss of hydrogen"}, {"product": "C=N/C(F)=C\\S", "barrier": 3.11, "reaction_energy": 0.98, "error": 0.02}, {"product": "C=NC(F)C=S", "barrier": 3.18, "reaction_energy": 1.21, "error": 0.02}, {"product": "F[C-]1CSC=[NH+]1", "barrier": 3.45, "reaction_energy": 2.01, "error": 0.02, "type": "[1,2] hydrogen shift"}]}


{"reactant": "CC1=C(F)P1O.O=C1C(=O)C1Cl", "reactions_ev": [{"product": "C[C@H]1P(O)[C@]1(F)OC1=C(Cl)C1=O", "barrier": 1.28, "reaction_energy": -1.67, "error": 0.04, "type": "addition"}, {"product": "CC1=C(F)P1O[C@]1(O)C(=O)[C@@H]1Cl", "barrier": 1.29, "reaction_energy": -0.94, "error": 0.04, "type": "addition"}, {"product": "C=C1P(O)[C@]1(F)[C@@]1(O)C(=O)[C@H]1Cl", "barrier": 1.34, "reaction_energy": -1.07, "error": 0.04, "type": "addition"}, {"product": "C[C@]12OC3=C(O[C@@]1(F)P2O)[C@H]3Cl", "barrier": 1.49, "reaction_energy": -0.08, "error": 0.04, "type": "[4+2] cycloaddition"}]}